Substituent effects on [R]C[C]O ([1,2] hydrogen shift), calculated (gas phase, electronic energies; lowest routes found)

R = trifluoromethyl: O[C]CC(F)(F)F → O/C=C\C(F)(F)F

| R | barrier (kcal/mol) | reaction energy (kcal/mol) |
|---|---|---|
| mercapto | 19.0 ± 0.3 | -44.4 ± 0.3 |
| hydroxy | 19.0 ± 0.2 | -43.4 ± 0.2 |
| acetamido | 21.4 ± 0.5 | -48.5 ± 0.5 |
| acetoxy | 22.8 ± 0.3 | -43.8 ± 0.3 |
| cyclopropyl | 23.0 ± 0.3 | -46.9 ± 0.2 |
| fluoro | 23.8 ± 0.3 | -41.4 ± 0.3 |
| trifluoromethoxy | 23.8 ± 0.6 | -43.1 ± 0.6 |
| amino | 24.0 ± 0.3 | -42.8 ± 0.3 |
| phenyl | 24.6 ± 0.4 | -47.0 ± 0.4 |
| dimethylamino | 24.8 ± 0.4 | -43.2 ± 0.4 |
| cyano | 27.4 ± 0.3 | -48.8 ± 0.3 |
| trifluoromethyl | 27.6 ± 0.5 | -48.9 ± 0.5 |
| isopropyl | 28.9 ± 0.2 | -43.4 ± 0.2 |